Isomers by computed energy, kcal/mol (electronic energies, gas phase; best shapes found)

isomer,energy
C=C/C=C\C(C)OC(C)=O,0.0
CC/C=C\C=C\OC(C)=O,0.6 ± 0.4
C/C=C/C=C\COC(C)=O,0.7 ± 0.4
CC/C=C\C(C=O)C(C)=O,6.7 ± 0.4
CC[C@@H]1C=C[C@@H]1OC(C)=O,10.3 ± 0.4
C=C(O)O/C=C/C=C\CC,26.8 ± 0.4

---

isomer,energy
FC(F)/C=C\C=C/Br,0.0
FC(F)=C/C=C\CBr,1.4 ± 0.6
F/C=C/C=C\C(F)Br,6.6 ± 0.6

---

isomer,energy
C/C=C/[N+](=O)[O-],0.0
C/C=C/ON=O,1.8 ± 0.4
C=C/C=[N+](/[O-])O,10.7 ± 0.4
CC1C=[N+]([O-])O1,19.9 ± 0.4
CC=C=[N+]([O-])O,39.6 ± 0.4

---

isomer,energy
C/C=C(\C)C#CC(O)CN,0.0
C=C(C#CC(O)CN)CC,0.9 ± 0.7
CC/C(C)=C1\C(=O)C1CN,4.3 ± 0.7
C=C(C#COCCN)CC,18.9 ± 0.7
CCC(C)=C=C1OC1CN,21.1 ± 0.7

---

isomer,energy
COC1(C)NCOC1(C)C,0.0
CO[C@@]1(C)NCOC[C@@H]1C,3.1 ± 0.7
C=C(C)C(C)(NCO)OC,16.1 ± 0.7

---

isomer,energy
C[C@@H](C=C=S)N(C)[C@@H](O)ON,0.0
C[C@H]1[C@H](C=S)CN(O)[C@H]1ON,13.3 ± 0.8
C[C@@H](C=C=S)[C@H](ON)N(C)O,32.9 ± 0.8

---

isomer,energy
CCC(=O)OCC(S)SC,0.0
CC[C@@]1(O)CS[C@@H](CO)S1,1.2 ± 0.7
CCC(=O)SC(CO)SC,4.8 ± 0.7

---

isomer,energy
C/C=C\C#N,0.0
C=CC=C=N,26.6 ± 0.4
N=C1C=CC1,27.6 ± 0.3
CC=C=C=N,40.3 ± 0.3
C=CC1C=N1,46.4 ± 0.3

---

isomer,energy
F[C@@H]1[C@@H](F)C=C[C@H]1C1CC1,0.0
C=CC/C=C/C=C\C(F)F,3.9 ± 0.7
FC(F)/C=C\C=C\C1CC1,9.2 ± 0.7
FC(F)=C/C=C\CC1CC1,13.8 ± 0.7
F/C=C/C=C\C(F)C1CC1,16.6 ± 0.7
FC(F)[C@@H]1C=C[C@@H]1C1CC1,18.2 ± 0.7

---

isomer,energy
C=CNB[C@@H](F)C[C@@H](C)N,0.0
C/C=N\B[C@@H](F)C[C@@H](C)N,7.3 ± 0.7
C/C=N/B[C@@H](F)C[C@@H](C)N,7.6 ± 0.7